Calculated reactions, lowest barriers found (gas phase, electronic energies; products apart; machine-learned potential, ±0.6 kcal/mol)

reaction, barrier, reaction energy (kcal/mol)
C[SiH]1CCCSC1=O>>C[SiH]1CCCS1.[C-]#[O+],25,-12
C[SiH]1CCCSC1=O>>C[Si](=C=O)CCCS,54,38
C[SiH]1CCCSC1=O>>C=CC[SiH](C)C(O)=S,63,16
C[SiH]1CCCSC1=O>>C[Si]1=C(O)SCCC1,64,36